Computed reactions, easiest found (gas phase, no zero-point energy; closed-shell steps only; machine-learned potential, ±0.7 kcal/mol)

CCC(C(C)=S)N(C)CC
- CC/C(=C(/C)S)N(C)CC: barrier 60 kcal/mol; reaction energy 0 kcal/mol  ([1,3] hydrogen shift)